Computed reactions and barriers (gas phase, electronic energies; reactants and products apart; closed-shell steps only)

reactant: [SiH3]CCC[S:3][CH2:2][OH:1]
product: [O:1]=[CH2:2].[SiH3]CCC[SH:3]
bonds: broken O1-H4, C2-S3; formed S3-H4
barrier: 2.30 ± 0.02 eV
reaction energy: +0.84 ± 0.02 eV

reactant: C(C[CH2:2][SiH3:3])SC[OH:1]
product: C(C[CH3:2])SC[O:1][SiH3:3]
bonds: broken O1-H4, C2-Si3; formed O1-Si3, C2-H4
barrier: 2.30 ± 0.02 eV
reaction energy: -0.89 ± 0.02 eV

reactant: C(CS[CH2:2][OH:1])C[SiH3:3]
product: C(CS[CH3:2])C[SiH2:3][OH:1]
bonds: broken O1-C2, Si3-H4; formed O1-Si3, C2-H4
barrier: 2.95 ± 0.02 eV
reaction energy: -1.76 ± 0.02 eV

reactant: [SiH3]CC[CH2:4][S:3][CH2:2][OH:1]
product: [CH2:2]=[S:3].[SiH3]CC[CH2:4][OH:1]
bonds: broken O1-C2, S3-C4; formed O1-C4
barrier: 3.26 ± 0.02 eV
reaction energy: +1.20 ± 0.02 eV

reactant: C=C[C@@H:1]1[O:2][C@:3]1(OC)[F:4]
product: C=C[CH:1]([C:3](OC)=[O:2])[F:4]
bonds: broken C1-O2, C3-F4; formed C1-F4
barrier: 1.85 ± 0.03 eV
reaction energy: -1.23 ± 0.02 eV

reactant: CO[C@@:4]1([F:5])[C@H:2](C=[CH2:1])[O:3]1
product: CO[C:4](/[CH:2]=C\[CH2:1][F:5])=[O:3]
bonds: broken C2-O3, C4-F5; formed C1-F5
barrier: 2.10 ± 0.03 eV
reaction energy: -1.41 ± 0.02 eV

reactant: C=[C:1]=N[CH2:2]S.CC1[C:3]2=[C:4]1SC2
product: C=[C:1](/N=[CH:2]/S)[C@@:3]12CS[C@@H:4]1[C@@H]2C
bonds: broken C2-H5; formed C1-C3, H5-C4
barrier: 0.19 ± 0.03 eV
reaction energy: -4.00 ± 0.03 eV

reactant: CC1[C:3]2=[C:4]1SC2.SC[N:2]=C=[CH2:1]
product: C[C@@H]1[C@@H:3]2CS[C@:4]12[N:2](C#[CH:1])CS
bonds: broken C1-H5; formed N2-C4, H5-C3
barrier: 0.58 ± 0.03 eV
reaction energy: -2.65 ± 0.03 eV

reactant: CS[CH:1]1[CH2:2]C=C(C)[CH2:3][CH2:4]1
product: CC(C=[CH2:2])=[CH2:3].CS[CH:1]=[CH2:4]
bonds: broken C1-C2, C3-C4
barrier: 2.92 ± 0.03 eV
reaction energy: +1.85 ± 0.03 eV

reactant: CS[CH:1]1CC[C:3](C)=[CH:2]C1
product: CS[C@:1]12CC[C@@:3]1(C)[CH2:2]C2
bonds: broken C1-H4; formed C1-C3, C2-H4
barrier: 3.55 ± 0.09 eV
reaction energy: +1.21 ± 0.03 eV